Calculated reactions (electronic energies, gas phase)

reactant: C=[C:1]=C(C)/C(Cl)=C(/[SiH3])[CH3:2]
product: C=[CH:1]/C(C)=C(/Cl)C([SiH3])=[CH2:2]
bonds: broken C2-H3; formed C1-H3
reaction energy: -12.5 ± 0.6 kcal/mol
barrier: 27.9 ± 0.6 kcal/mol

reactant: C=[C:1]=C(C)/C(Cl)=[C:2](\C)[SiH3]
product: C=[C:1]1C(C)=C(Cl)[C:2]1(C)[SiH3]
bonds: formed C1-C2
reaction energy: -9.8 ± 0.7 kcal/mol
barrier: 35.4 ± 0.6 kcal/mol

reactant: CC(=[C:2]=[CH2:1])/[C:3](Cl)=C(/[SiH3])[CH3:4]
product: CC1=[C:2]([CH3:1])[C:3]1(Cl)C([SiH3])=[CH2:4]
bonds: broken C4-H5; formed C1-H5, C2-C3
reaction energy: 9.6 ± 0.6 kcal/mol
barrier: 48.4 ± 0.6 kcal/mol

reactant: CC(=C=[CH2:1])/C(Cl)=[C:2](\C)[SiH3]
product: C/C(C#[CH:1])=C(\Cl)[CH:2](C)[SiH3]
bonds: broken C1-H3; formed C2-H3
reaction energy: -0.1 ± 0.6 kcal/mol
barrier: 51.7 ± 0.6 kcal/mol

reactant: C=[C:1]=[C:2](C)/[C:3](Cl)=C(/[SiH3])[CH3:4]
product: C=[C:1]1[C@H:2](C)[C@@:3]1(Cl)C([SiH3])=[CH2:4]
bonds: broken C4-H5; formed C1-C3, C2-H5
reaction energy: 9.1 ± 0.6 kcal/mol
barrier: 68.7 ± 2.1 kcal/mol